Partners for N#CB(O)O: lowest calculated barriers found (gas phase, no zero-point energy; reactants and products apart; closed-shell steps only; from a machine-learned potential)

| partner | products | barrier (kJ/mol) | reaction energy (kJ/mol) |
|---|---|---|---|
| methylborane | CB/N=C\B(O)O | 54 ± 2 | -128 ± 2 |
| hydroxyborane | N#CB(O)O[BH2-][OH2+] | 80 ± 2 | -26 ± 2 |
| hydrogen fluoride | N#CB(O)F.O | 96 ± 2 | -5 ± 2 |
| ozone | OB(O)C1=NOOO1 | 98 ± 2 | -63 ± 2 |
| boron trifluoride | F.N#CB(O)OB(F)F | 110 ± 3 | 37 ± 3 |
| vinyl alcohol | N=C(CC=O)B(O)O | 113 ± 2 | -41 ± 2 |
| hydrogen chloride | N#C[B-](O)([OH2+])Cl | 115 ± 2 | 29 ± 2 |
| 1,3-butadiene | OB(O)C1=NCC=CC1 | 134 ± 3 | -80 ± 3 |
| phosphaethene | CPOB(O)C#N | 136 ± 2 | -139 ± 2 |
| phenol | N=C(B(O)O)C1C=CC=CC1=O | 145 ± 4 | 74 ± 4 |
| hydrazine | N=C(NN)B(O)O | 221 ± 2 | -54 ± 2 |
| hydroxylamine | N=C(NO)B(O)O | 232 ± 2 | -26 ± 2 |
| water | N=C(O)B(O)O | 241 ± 2 | -18 ± 2 |